Lowest calculated barriers found (gas phase, electronic energies; reactants and products apart; machine-learned potential, ±0.6 kcal/mol)

C/C=C/C=O.C=P

| product | reaction energy (kcal/mol) | barrier (kcal/mol) |
|---|---|---|
| CC1C=COCP1 | -26 | 12 |
| CC1C=COPC1 | -43 | 13 |
| C=CC(C=O)PC | -25 | 19 |
| C=CC(C=O)CP | -19 | 25 |
| CPC(C)C=C=O | -25 | 27 |
| C=PO/C=C\CC | -25 | 31 |

* * *

C=C(N)N(NC)C(=O)F

| product | reaction energy (kcal/mol) | barrier (kcal/mol) |
|---|---|---|
| C/C(N)=N/C(=O)F.C=N | -18 | 39 |
| C/C(N)=N\C(=O)F.C=N | -15 | 44 |
| C=C(N)N1C(=O)N1C.F | +39 | 58 |
| C=C(N)/N=C(/O)F.C=N | +14 | 59 |
| C=C(N)/N=C(\O)F.C=N | +10 | 61 |
| CNN(C(C)=N)C(=O)F | -7 | 64 |

* * *

C/C=C\c1ccncc1.F

| product | reaction energy (kcal/mol) | barrier (kcal/mol) |
|---|---|---|
| CC(F)Cc1ccncc1 | -15 | 46 |
| CC(F)/C=C1/C=CN=CC1 | +16 | 63 |
| CC/C=C1/C=CN=CC1F | +20 | 66 |
| C/C=C\C1=CCN=CC1F | +22 | 71 |

* * *

N/C=C\C=C\F

| product | reaction energy (kcal/mol) | barrier (kcal/mol) |
|---|---|---|
| N=C/C=C\CF | +2 | 31 |